Lowest calculated barriers found (electronic energies, gas phase; reactants and products apart)

CC#CC1=C(C)CC(C)O1
  C=C1CC(C)OC1=C=CC   barrier 50 ± 1 kcal/mol; ΔE = 6 ± 1 kcal/mol
  CC#CC(=O)/C(C)=C\CC   barrier 69 ± 1 kcal/mol; ΔE = 5 ± 1 kcal/mol

---

CCC1NC=C1CN
  CC/C=C(/C=N)CN   barrier 28 ± 1 kcal/mol; ΔE = -20 ± 1 kcal/mol
  C=N.CCC1C=CN1   barrier 75 ± 2 kcal/mol; ΔE = 24 ± 1 kcal/mol

---

BrCCC1=CS1.N=NC(S)CO
  OCC(S)/N=[NH+]\C(=C/[S-])CCBr   barrier 30 ± 2 kcal/mol; ΔE = -48 ± 1 kcal/mol

---

O=C1C/C1=C\O
  CC(=C=O)C=O   barrier 19 ± 1 kcal/mol; ΔE = -40 ± 1 kcal/mol

---

Fc1ncon1.N=C=C=C=S
  N#CC(=C=S)C1NC(F)=NO1   barrier 17 ± 1 kcal/mol; ΔE = -10 ± 1 kcal/mol
  N#CC(=C=S)C1(F)N=CON1   barrier 23 ± 1 kcal/mol; ΔE = -16 ± 1 kcal/mol
  N=C1C(=C=S)C2N=C(F)N1O2   barrier 31 ± 1 kcal/mol; ΔE = 5 ± 1 kcal/mol
  N=C=C1C(=S)N2OC1N=C2F   barrier 32 ± 1 kcal/mol; ΔE = 10 ± 1 kcal/mol
  N=C1C#CSC2(F)N=CON12   barrier 36 ± 1 kcal/mol; ΔE = 33 ± 1 kcal/mol
  FC12N=CON1C(=S)C#CN2   barrier 54 ± 1 kcal/mol; ΔE = 37 ± 1 kcal/mol

---

CCC(C)ON=C=C=O
  CCC(C)=O.N#CC=O   barrier 18 ± 1 kcal/mol; ΔE = -53 ± 1 kcal/mol
  CCC(C)OC(=O)C#N   barrier 29 ± 2 kcal/mol; ΔE = -78 ± 1 kcal/mol
  C=CCC.O=C=CN=O   barrier 49 ± 1 kcal/mol; ΔE = 11 ± 1 kcal/mol